Computed reactant, transition state and product (gas phase, electronic energies; ±2 kJ/mol)

C=C(C)C1NC=C1N → C=C(C)/C=C(\N)C=N (ring opening)

Reactant (Å):
C -1.56 -0.78 1.65
C -0.82 -0.53 0.57
C -0.52 -1.59 -0.45
C -0.24 0.83 0.34
N -0.73 1.53 -0.91
C 0.62 1.41 -1.41
C 1.13 0.88 -0.29
N 2.35 0.44 0.21
H -2.00 -1.75 1.83
H -1.75 -0.00 2.39
H 0.54 -1.86 -0.41
H -0.72 -1.24 -1.47
H -1.11 -2.48 -0.27
H -0.38 1.46 1.22
H -1.39 0.94 -1.41
H 1.00 1.76 -2.36
H 2.45 0.59 1.20
H 3.15 0.82 -0.28

Transition state (Å), 121 kJ/mol above it:
C -1.64 -0.73 1.73
C -0.75 -0.63 0.72
C -0.35 -1.81 -0.11
C -0.22 0.68 0.37
N -0.81 1.94 -1.22
C 0.57 1.85 -1.32
C 0.98 0.91 -0.43
N 2.18 0.21 -0.25
H -2.09 -1.68 1.99
H -1.93 0.14 2.30
H 0.72 -1.98 -0.05
H -0.58 -1.64 -1.16
H -0.87 -2.71 0.22
H -0.55 1.52 0.97
H -1.22 1.05 -1.50
H 1.15 2.57 -1.88
H 2.55 0.27 0.69
H 2.89 0.46 -0.92

Product (Å), at -86 kJ/mol:
C -1.51 -0.86 1.90
C -0.56 -0.77 0.95
C 0.30 -1.96 0.63
C -0.41 0.49 0.23
N -0.65 2.92 -1.51
C 0.38 2.18 -1.36
C 0.46 0.83 -0.75
N 1.47 0.05 -1.30
H -1.66 -1.78 2.45
H -2.14 -0.02 2.15
H 1.33 -1.79 0.92
H 0.28 -2.19 -0.44
H -0.05 -2.83 1.17
H -1.10 1.27 0.52
H -1.48 2.44 -1.15
H 1.32 2.57 -1.75
H 1.86 -0.67 -0.72
H 2.17 0.57 -1.79

Changing bonds at start, saddle and product (Å; atoms numbered as listed): C4-N5 1.52, 2.11, 3.00